Calculated barriers for different R in [R]c1ccco1 with water (addition) (gas phase, electronic energies; relative to separate molecules; closed-shell steps only; lowest routes found; from a machine-learned potential)

R = oxiranyl: O.c1coc(C2CO2)c1 → O[C@@]1([C@H]2CO2)CC=CO1

R,barrier / kcal/mol,reaction energy / kcal/mol
carboxymethyl,59.2 ± 0.4,-2.9 ± 0.4
oxiranyl,60.2 ± 0.4,-2.0 ± 0.4
4-cyanophenyl,62.8 ± 1.0,1.7 ± 1.0
methoxycarbonyl,64.9 ± 0.4,-0.5 ± 0.4
cyano,67.3 ± 0.6,2.1 ± 0.6